Computed reactions, easiest found (gas phase, no zero-point energy; reactants and products apart; machine-learned potential, ±0.03 eV)

C/N=C(/O)F.C=C=C=CSS

| product | barrier (eV) | reaction energy (eV) |
|---|---|---|
| C=C=C[C@@H](SS)[C@](O)(F)N=C | 1.64 | -0.99 |
| C#C/C(=C\SS)C(O)(F)NC | 1.68 | -1.07 |

CC(=O)C(=O)P.COC1C2=C1C2

| product | barrier (eV) | reaction energy (eV) |
|---|---|---|
| CO[C@@H]1[C@@]2(C(=O)P)C[C@@]12C(C)=O | 0.74 | -3.62 |
| CO[C@@H]1C2=C[C@@]21[C@](O)(P)C(C)=O | 0.86 | -1.23 |
| CO[C@@H]1[C@@]2(C)C[C@@]12C(=O)C(=O)P | 1.59 | -3.40 |

C=C/C(=N\CC)OC(C)C

| product | barrier (eV) | reaction energy (eV) |
|---|---|---|
| C/C=N/C(=C\C)OC(C)C | 1.69 | 0.13 |
| C/C=N\C(=C/C)OC(C)C | 1.75 | 0.32 |
| C=C/C(O)=N\CC.C=CC | 2.89 | 0.76 |
| C=N/C(=C\CC)OC(C)C | 3.12 | 0.45 |